Calculated barriers (gas phase, no zero-point energy)

Reactant: C=NC(C)(C)C(C)(C)N
Product: CC(C)=N.CN=C(C)C
Barrier: 190 ± 3 kJ/mol

Reactant: C=NC(C)(C)C(C)(C)N
Product: C.C=NC(C)(C)C(C)=N
Barrier: 346 ± 9 kJ/mol

Reactant: C=NC(C)(C)C(C)(C)N
Product: C=NC(=C)C.C[C-](C)[NH3+]
Barrier: 369 ± 3 kJ/mol

Reactant: C=NC(C)(C)C(C)(C)N
Product: C=NC(C)C.CC(C)=N
Barrier: 391 ± 3 kJ/mol